Calculated reactions, lowest barriers found (gas phase, no zero-point energy; reactants and products apart; closed-shell steps only)

# CC=C=C(C)/C=C/C
1. CC#C/C(C)=C\CC; reaction energy -0.9 ± 0.3 kcal/mol; barrier 48.5 ± 0.3 kcal/mol
2. C=CC1=C(C)C1CC; reaction energy 18.4 ± 0.3 kcal/mol; barrier 64.3 ± 0.4 kcal/mol
3. CC1=CC(C)C(C)=C1; reaction energy -30.5 ± 0.3 kcal/mol; barrier 68.3 ± 0.3 kcal/mol
4. C=C/C=C(C)\C=C\C; reaction energy -13.6 ± 0.3 kcal/mol; barrier 71.8 ± 0.3 kcal/mol

# COC(=O)C(=S)C(=N)C(C)N
1. CC1NC(=O)C(=S)C1=N.CO; reaction energy 3.4 ± 0.8 kcal/mol; barrier 36.8 ± 0.8 kcal/mol
2. CO[C@@]1(O)N[C@@H](C)C(=N)C1=S; reaction energy 4.4 ± 0.8 kcal/mol; barrier 41.1 ± 0.8 kcal/mol
3. COC(=O)C(=S)/C(N)=C(/C)N; reaction energy -12.9 ± 0.8 kcal/mol; barrier 63.4 ± 2.1 kcal/mol

# C=C1OC(C)CCC1=O
1. C=CCCC(=O)C(C)=O; reaction energy 4.0 ± 0.4 kcal/mol; barrier 51.8 ± 0.4 kcal/mol
2. C/C=C/CC(=O)C(C)=O; reaction energy 2.1 ± 0.4 kcal/mol; barrier 62.6 ± 0.4 kcal/mol
3. C=CCCC(=O)C(=C)O; reaction energy 7.9 ± 0.4 kcal/mol; barrier 63.5 ± 0.4 kcal/mol
4. C/C=C\CC(=O)C(C)=O; reaction energy 2.7 ± 0.4 kcal/mol; barrier 66.1 ± 0.4 kcal/mol
5. C=C1OC(C)CC=C1O; reaction energy 6.9 ± 0.4 kcal/mol; barrier 69.4 ± 0.4 kcal/mol
6. C=C(O)C(=O)C/C=C/C; reaction energy 6.4 ± 0.4 kcal/mol; barrier 73.6 ± 0.4 kcal/mol
7. CC1CCC(=O)C(=O)C1; reaction energy -12.1 ± 0.4 kcal/mol; barrier 76.7 ± 2.0 kcal/mol
8. C=C(C)OC(=C)C(=C)O; reaction energy 26.7 ± 0.4 kcal/mol; barrier 78.5 ± 0.4 kcal/mol
9. C=C1O[C@@H](C)[C@H]2C[C@@]12O; reaction energy 18.9 ± 0.4 kcal/mol; barrier 99.7 ± 2.0 kcal/mol

# C=C1CC(N)O1.O=C1CPC1F
1. N[C@@H]1C=C(C[C@@]2(O)CP[C@@H]2F)O1; reaction energy -7.0 ± 0.8 kcal/mol; barrier 27.9 ± 0.8 kcal/mol

# CPC/C(F)=C/C=N
1. CP1CC1(F)/C=C/N; reaction energy 5.5 ± 0.6 kcal/mol; barrier 59.2 ± 0.6 kcal/mol
2. CP/C=C(F)\C=C/N; reaction energy -0.7 ± 0.6 kcal/mol; barrier 62.7 ± 0.6 kcal/mol
3. C=C(F)/C=C\NPC; reaction energy -2.9 ± 0.6 kcal/mol; barrier 66.2 ± 2.1 kcal/mol
4. CPCC(F)=C=CN; reaction energy 21.5 ± 0.6 kcal/mol; barrier 67.0 ± 0.6 kcal/mol
5. CPC=C=CC=N.F; reaction energy 26.3 ± 0.6 kcal/mol; barrier 82.3 ± 0.6 kcal/mol
6. C#N.C=C(F)CPC; reaction energy 13.9 ± 0.6 kcal/mol; barrier 105.6 ± 0.6 kcal/mol

# C=CC(S)NN.N=C(Cl)CCl
1. C=C[C@@H](NN)S[C@@](N)(Cl)CCl; reaction energy -17.4 ± 0.8 kcal/mol; barrier 30.9 ± 0.8 kcal/mol
2. NN/C(S)=C\CC(N)(Cl)CCl; reaction energy -25.3 ± 0.8 kcal/mol; barrier 34.6 ± 0.8 kcal/mol

# C=C=NC(=S)C(=C)Cl
1. C#C/N=C(\S)C(=C)Cl; reaction energy 9.0 ± 0.6 kcal/mol; barrier 29.6 ± 0.6 kcal/mol
2. C=C=NC1=C(Cl)CS1; reaction energy 1.9 ± 0.6 kcal/mol; barrier 32.3 ± 0.6 kcal/mol
3. N#CCCC(Cl)=C=S; reaction energy -20.2 ± 0.6 kcal/mol; barrier 34.9 ± 0.6 kcal/mol
4. C=C(Cl)C(=S)CC#N; reaction energy -24.2 ± 0.6 kcal/mol; barrier 52.6 ± 0.6 kcal/mol

# C/C(=C/O)NN.C=NC(C)(O)N1OO1
1. C/C(=C/O)NNCNC(C)(O)N1OO1; reaction energy -19.9 ± 1.0 kcal/mol; barrier 38.0 ± 1.0 kcal/mol

# CNCC[C@@](F)(CN)[C@@H](C)N
1. CNC/C=C(/CN)C(C)N.F; reaction energy 18.7 ± 0.8 kcal/mol; barrier 53.3 ± 0.8 kcal/mol
2. CN.CNC/C=C(\F)C(C)N; reaction energy 25.7 ± 0.8 kcal/mol; barrier 88.4 ± 2.2 kcal/mol
3. C.C[C@@H](N)[C@](F)(CN)CC=N; reaction energy 4.5 ± 0.8 kcal/mol; barrier 88.4 ± 2.1 kcal/mol
4. C=NC.C[C@@H](N)[C@](C)(F)CN; reaction energy 17.1 ± 0.8 kcal/mol; barrier 103.8 ± 0.8 kcal/mol

# CN=C=CN.NC1(N)C=CC1
1. C=N/C(=C/N)C1CCC1(N)N; reaction energy -47.6 ± 0.8 kcal/mol; barrier 20.3 ± 0.8 kcal/mol

# C#C/C=C/CC.C=C=C1CC1=C
1. C#C[C@@H]1CC2=C(C2)C(=C)[C@H]1CC; reaction energy -39.9 ± 0.6 kcal/mol; barrier 24.8 ± 0.5 kcal/mol
2. C=C1C[C@@]12C=C=C[C@H](CC)C2=C; reaction energy -37.9 ± 0.5 kcal/mol; barrier 29.3 ± 0.5 kcal/mol

# C=NCN1CC1.C[C@@H]1[C@H]2CN[C@@H]12
1. C[C@@H]1[C@H]2CN(CNCN3CC3)[C@@H]12; reaction energy -15.9 ± 0.8 kcal/mol; barrier 33.9 ± 0.8 kcal/mol